Calculated reaction path (gas phase, electronic energies; from a machine-learned potential, ±0.5 kcal/mol)

NC(=S)CCF → N=C(S)CCF ([1,3] hydrogen shift)

Start (Å)
C -0.188 -0.668 -0.566
C 1.136 -0.018 -0.237
S 2.353 0.102 -1.337
N 1.237 0.441 1.018
C -1.386 0.217 -0.302
F -1.573 0.376 1.075
H -0.294 -1.584 0.019
H -0.176 -0.940 -1.617
H 2.086 0.903 1.292
H 0.452 0.420 1.643
H -1.256 1.212 -0.726
H -2.294 -0.235 -0.695

Saddle point (Å), 40 kcal/mol above the start
C -0.238 -0.645 -0.567
C 1.032 0.010 -0.113
S 2.488 0.112 -1.014
N 1.233 0.596 1.030
C -1.480 0.141 -0.210
F -1.646 0.168 1.171
H -0.296 -1.635 -0.113
H -0.207 -0.783 -1.646
H 2.497 0.787 0.492
H 0.489 0.630 1.721
H -1.410 1.173 -0.550
H -2.365 -0.327 -0.635

Product (Å), +13 kcal/mol from the start
C -0.210 -0.599 -0.479
C 0.987 0.118 0.107
S 2.382 0.112 -0.977
N 1.064 0.678 1.244
C -1.522 0.107 -0.221
F -1.850 0.026 1.129
H -0.255 -1.606 -0.061
H -0.087 -0.708 -1.558
H 3.196 0.721 -0.107
H 0.185 0.580 1.748
H -1.463 1.163 -0.479
H -2.330 -0.364 -0.777

Bond lengths, start to saddle to product (Å; atoms in order): N4–H9 1.00, 1.39, 2.53; S3–H9 2.76, 1.65, 1.34


NCC1=C(CF)C1 → C=C1C/C1=C/F.N (loss of ammonia)

Start (Å)
N 1.810 -1.079 -1.400
C 1.578 -0.312 -0.176
C 0.164 0.113 -0.124
C -0.975 0.248 0.467
C -1.864 0.086 1.622
F -1.205 -0.530 2.671
C -0.906 0.806 -0.931
H 2.789 -1.320 -1.476
H 1.584 -0.509 -2.204
H 1.797 -0.943 0.683
H 2.205 0.585 -0.097
H -2.219 1.057 1.970
H -2.728 -0.527 1.359
H -0.863 1.884 -1.070
H -1.392 0.268 -1.740

Saddle point (Å), 53 kcal/mol above the start
N 0.558 -1.186 -0.582
C 1.411 0.012 -0.224
C 0.512 1.153 0.129
C -0.698 0.830 0.656
C -1.278 -0.327 1.155
F -0.490 -1.022 2.086
C -0.737 1.553 -0.638
H 0.919 -2.056 -0.217
H 0.424 -1.273 -1.579
H 2.019 -0.276 0.630
H 2.061 0.223 -1.069
H -2.323 -0.423 1.410
H -0.509 -0.961 -0.028
H -0.996 2.602 -0.676
H -1.099 0.978 -1.495

Product (Å), +8 kcal/mol from the start
N 1.007 -2.499 -1.521
C 1.598 0.624 -0.040
C 0.321 0.951 0.098
C -0.892 0.868 0.815
C -1.627 0.432 1.819
F -1.112 -0.370 2.764
C -0.861 1.687 -0.435
H 0.962 -3.207 -0.801
H 0.281 -2.723 -2.189
H 2.086 -0.014 0.682
H 2.175 0.982 -0.880
H -2.668 0.662 1.983
H 0.747 -1.623 -1.087
H -0.881 2.765 -0.339
H -1.359 1.293 -1.313

Bond lengths, start to saddle to product (Å; atoms in order): N1–C2 1.46, 1.51, 3.51; C5–H13 1.09, 1.55, 4.28; N1–H13 5.34, 1.22, 1.01